Loss of water, calculated (electronic energies, gas phase; products apart; closed-shell steps only; machine-learned potential)

(reaction energy, barrier; kJ/mol)
OC1(O)CCC1=S | O.O=C1CCC1=S | 40 ± 2 | 195 ± 2
C#CSC1=CCC(C)N1O | C#CSC1=NC(C)C=C1.O | -125 ± 3 | 198 ± 9
CN[C@](O)(OC)[C@H](N)C(N)=O | C/N=C(\OC)C(N)C(N)=O.O | 61 ± 3 | 211 ± 3
C=CC#CCCCNO | C=CC#CCCC=N.O | -108 ± 3 | 257 ± 3
C/N=C(\CC=N)NCO | C=N/C(CC=N)=N/C.O | 90 ± 3 | 260 ± 3
C=C=N[C@H](O)[Si@@H](C)SC | C#C/N=C/[SiH](C)SC.O | 107 ± 3 | 263 ± 3
NC#CC1(O)C=C=CSC1 | N=C=C=C1C=C=CSC1.O | 41 ± 3 | 264 ± 3
CN(O)C(Cl)CO | C=NC(Cl)CO.O | -82 ± 2 | 281 ± 2
C[C@H]1C=C(F)[C@H](O)C1 | CC1C=CC(F)=C1.O | 40 ± 2 | 283 ± 2
CC(C#N)C(C)(C)O | C=C(C)C(C)C#N.O | 71 ± 2 | 302 ± 2
C[C@]1(O)N=C[C@H]1N | C=C1N=CC1N.O | 92 ± 2 | 315 ± 2
C/C=C(/F)C(C)(O)F | C=C(F)/C(F)=C\C.O | 84 ± 2 | 325 ± 2
NN1C[C@H]2OC[C@@H](O1)N2O | NN1CC2=NC(CO2)O1.O | 73 ± 3 | 349 ± 3
C=C(O)C(CC)/N=C/CF | C#CC(CC)/N=C/CF.O | 136 ± 3 | 361 ± 3
C[C@@H](C#C[C@H](C)N)[C@H](O)C=O | C[C@@H](C#C[C@H](C)N)C=C=O.O | 67 ± 3 | 373 ± 3